Partners for C=CCCC(=O)F: lowest calculated barriers found (gas phase, electronic energies; reactants and products apart; ±3 kJ/mol)

formonitrile oxide: O=C(F)CCC1CC=NO1, barrier 43 kJ/mol, ΔE -200 kJ/mol
acetic acid: C=CCCC(O)(F)OC(C)=O, barrier 54 kJ/mol, ΔE -16 kJ/mol
methylamine: C=CCCC(=O)NC.F, barrier 85 kJ/mol, ΔE -47 kJ/mol
hydroxylamine: C=CCCC(=O)NO.F, barrier 85 kJ/mol, ΔE -32 kJ/mol
hydrogen bromide: C=CCCC(=O)Br.F, barrier 106 kJ/mol, ΔE 8 kJ/mol
ammonia: C=CCCC(N)=O.F, barrier 112 kJ/mol, ΔE -25 kJ/mol
imidazole: C=CCC[C@]1(F)O[C@@H]2C=N[C@H]1N2, barrier 152 kJ/mol, ΔE 92 kJ/mol
hydrogen cyanide: C=CC/C=C(\F)OC=N, barrier 191 kJ/mol, ΔE 77 kJ/mol